Calculated barriers for different R in [R]C(O)CC#C (gas phase, electronic energies; products apart; closed-shell steps only; lowest routes found)

R = fluoro: C#CCC(O)F → C#CC.O=CF

R,barrier / kcal/mol,reaction energy / kcal/mol
fluoro,88.3 ± 0.4,8.0 ± 0.4
aminomethyl,90.4 ± 0.5,15.0 ± 0.5
trimethylsilyl,91.9 ± 0.6,18.5 ± 0.6
silyl,93.8 ± 0.4,18.9 ± 0.4
H,94.2 ± 0.2,18.7 ± 0.2